Computed reactions and their energies (gas phase, no zero-point energy; products apart; closed-shell steps only; ±0.5 kcal/mol)

**CCC/C(C)=C(/C)C(=O)CC**

| product | reaction energy (kcal/mol) | kind |
|---|---|---|
| C=C.C=C(C)C(C)C(=O)CC | 26 | loss of ethylene |
| CCC(=O)[C@]1(C)[C@@H](C)[C@H]1CC | 4 |  |
| CC/C=C(/C)[C@]1(C)O[C@H]1CC | 22 |  |
| C=C.CCC/C(C)=C(/C)C=O | 29 | loss of ethylene |